[R]C=CC#N with cyclopentadiene ([4+2] cycloaddition): calculated barriers against R (gas phase, electronic energies; relative to separate molecules; lowest routes found; ±3 kJ/mol)

R = 2-hydroxyethyl: C1=CCC=C1.N#C/C=C/CCO → OCC[C@@H]1C=C=N[C@@H]2CC=C[C@H]12

barrier, reaction energy (kJ/mol)
- bromo  158  +64
- fluoro  159  +68
- chloro  161  +68
- H  165  +71
- oxiranyl  167  +78
- 2-hydroxyethyl  177  +85
- methoxymethyl  184  +84